Loss of dimethylamine: 5 computed examples (gas phase, no zero-point energy; products apart; closed-shell steps only)

(barrier, reaction energy; kcal/mol)
C=CCN(C(=O)O)N(C)C>>C=C/C=N/C(=O)O.CNC  65.7 ± 0.7  +0.6 ± 0.7
CCN(C(=O)O)N(C)C>>C/C=N\C(=O)O.CNC  69.4 ± 2.1  +4.5 ± 0.6
C=C(O)C(C)(CC)N(C)C>>C=C(O)C(=C)CC.CNC  69.8 ± 0.7  +18.1 ± 0.7
C=C(O)C(C)(CC)N(C)C>>C=C(O)/C(C)=C/C.CNC  74.5 ± 0.7  +16.3 ± 0.7
CCC(N)(CNC)COC>>CCC(=N)COC.CNC  102.0 ± 0.7  +19.2 ± 0.7